Calculated relative energies of isomers, kJ/mol (electronic energies, gas phase; best shapes found; from a machine-learned potential, ±1.7 kJ/mol)

isomer,energy
CCC[C@@H]1CCOC[C@H]1CC,0
C=C(CCC)C(CCC)OC,79
C=C(CCC)C(CC)COC,91
CCC[C@@]1(C)[C@@H](C)[C@@H]1COC,110

isomer,energy
C=C1C[C@@](C)(O)[C@@H](OC)O1,0
C=C1OC(C)(C)OC1OC,15
C=C(C)OC(OC)C(C)=O,53
CO/C=C(\C)OCC(C)=O,89
C=C(C)O/C(OC)=C(\C)O,92